Computed barriers and reaction energies (electronic energies, gas phase; relative to separate molecules; from a machine-learned potential, ±0.8 kcal/mol)

C=C(S)[NH:3]N.SC[Si:1]1(Cl)O[CH2:2]1>>C=C(S)[N:3](N)[Si:1](Cl)(CS)O[CH3:2]
broken Si1–C2, N3–H4; formed Si1–N3, C2–H4
barrier 14 kcal/mol, ΔE -62 kcal/mol

C=C(NN)[SH:3].SC[Si:1]1(Cl)O[CH2:2]1>>C=C(NN)[S:3][Si:1](Cl)(CS)O[CH3:2]
broken Si1–C2, S3–H4; formed Si1–S3, C2–H4
barrier 19 kcal/mol, ΔE -65 kcal/mol

SC(N[NH2:4])=[CH2:3].SC[Si]1(Cl)[CH2:1][O:2]1>>SC[Si](Cl)([CH2:1][CH2:3]/C(S)=[NH+]\[NH-:4])[OH:2]
broken C1–O2, N4–H5; formed C1–C3, O2–H5
barrier 23 kcal/mol, ΔE -56 kcal/mol

N[NH:4]C(S)=[CH2:3].SC[Si:1]1(Cl)O[CH2:2]1>>N[NH+:4]1[C-](S)[CH2:3][CH2:2]O[Si:1]1(Cl)CS
broken Si1–C2; formed Si1–N4, C2–C3
barrier 31 kcal/mol, ΔE -23 kcal/mol